Calculated reactions (gas phase, no zero-point energy; from a machine-learned potential, ±0.9 kcal/mol)

F[B-](F)(F)/[O+]=C/Cc1ccncc1

| product | barrier (kcal/mol) | kind |
|---|---|---|
| FB(F)OC(F)Cc1ccncc1 | 26.3 | [1,3] shift of a group |
| F[B-](F)(F)[OH+]/C=C\c1ccncc1 | 74.2 | [1,3] hydrogen shift |
| F[B-](F)(F)O/C=C\C1=CC=[N+]=CC1 | 84.7 | [1,3] hydrogen shift |